Computed reactions and their energies (electronic energies, gas phase; reactants and products apart; closed-shell steps only; ±0.6 kcal/mol)

O=C1CNCC1(F)F
1. F.O=C1CNC=C1F; ΔE = 9.0 kcal/mol  (loss of hydrogen fluoride)
2. F.O=C1CN2CC12F; ΔE = 43.3 kcal/mol  (loss of hydrogen fluoride)
3. F[C@@]12CNC[C@]1(F)O2; ΔE = 20.0 kcal/mol
4. OC12CN1CC2(F)F; ΔE = 31.3 kcal/mol
5. C=NCC(F)(F)C=O; ΔE = 15.1 kcal/mol

CC(=O)C(O)O.CCOC1=CN1
1. CCOC1=N[C@@H]1O[C@H](C)C(O)O; ΔE = -47.0 kcal/mol  (addition)